Computed activation energies (electronic energies, gas phase; relative to separate molecules)

CCOC1(O)CC1(C)C
1. CC1(C)CC1=O.CCO; Ea = 207 ± 2 kJ/mol  (loss of ethanol)
2. CCOC(=O)C(C)(C)C; Ea = 214 ± 2 kJ/mol
3. CCOC(=O)CC(C)C; Ea = 246 ± 2 kJ/mol
4. CC1(C)C=C1O.CCO; Ea = 353 ± 2 kJ/mol  (loss of ethanol)

OC/N=C/[SiH3].S/C(=C\Cl)[C-]1C2O[S+]12
1. OCN1[C@H](Cl)C(S)=C2SO[C@@H]2[C@H]1[SiH3]; Ea = 91 ± 4 kJ/mol
2. OC/N=C/[SiH2]C(Cl)/C(S)=C1\COS1; Ea = 126 ± 4 kJ/mol

C=NBC(C)(C)C
1. BN=C.C=C(C)C; Ea = 175 ± 2 kJ/mol
2. B1C=N1.CC(C)C; Ea = 299 ± 2 kJ/mol
3. CC(C)(C)B1CN1; Ea = 376 ± 9 kJ/mol
4. CC1(C)BNCC1; Ea = 378 ± 2 kJ/mol
5. CC1(C)BN=CC1.[H][H]; Ea = 391 ± 2 kJ/mol  (loss of hydrogen)